Isomers, calculated energies in kJ/mol (gas phase, no zero-point energy; best shapes found; ±2 kJ/mol)

C[C@H]1CC=C(Cl)[C@@H]1O < C[C@@H]1C=C(Cl)[C@@H](O)C1 < C[C@H]1CC[C@]2(Cl)O[C@H]12 < CC(C=O)C/C=C/Cl
0, 2, 38, 44